Lowest calculated barriers found (electronic energies, gas phase; relative to separate molecules; ±0.7 kcal/mol)

product, barrier, reaction energy (kcal/mol)

CN(C)CS.FCP1CO1
C[N+](C)(CS)P(C[O-])CF	33	19
CN(C)C[SH+]P(C[O-])CF	35	23